Calculated barriers for different R in [R]CN=C=S with methanethiolate (addition) (gas phase, electronic energies; relative to the pair in contact; lowest routes found; ±0.03 eV)

R = tert-butyl: CC(C)(C)CN=C=S.C[S-] → CS/C([S-])=N\CC(C)(C)C

| R | barrier (eV) | reaction energy (eV) |
|---|---|---|
| 2-hydroxyethyl | 0.01 | -0.79 |
| trifluoromethoxy | 0.05 | -0.89 |
| methoxymethyl | 0.11 | -0.52 |
| methoxy | 0.12 | -0.60 |
| fluoromethyl | 0.17 | -0.54 |
| methylsulfinyl | 0.19 | -0.67 |
| 2-thienyl | 0.19 | -0.56 |
| H | 0.19 | -0.49 |
| cyclopropyl | 0.21 | -0.47 |
| hydroxy | 0.25 | -0.25 |
| tert-butyl | 0.26 | -0.92 |
| chloromethyl | 0.27 | -0.46 |
| acetamido | 0.29 | -0.24 |